Calculated reactions (gas phase, electronic energies; closed-shell steps only)

Start: O=C1CN2NC1=NOC2=O
→ N#CC(=O)CN=N.O=C=O: Ea = 8 ± 1 kcal/mol  (loss of carbon dioxide)
→ N=C(N=O)C(=O)CN=C=O: Ea = 31 ± 1 kcal/mol

Start: C#CO/C=C/CC
→ C#CCC.C=C=O: Ea = 44 ± 1 kcal/mol  (loss of ketene)
→ C=C1OC1/C=C/C: Ea = 62 ± 1 kcal/mol

Start: C=C/C(N)=C(\C#CC)NC
→ CNC1=C=C(C)CC=C1N: Ea = 35 ± 1 kcal/mol  (ring closure (ring of 6))
→ CC#CC1(NC)CC=C1N: Ea = 42 ± 1 kcal/mol  (ring closure (ring of 4))

Start: C[C@H]1C=C(F)C2=C[C@@]21C
→ CC1=CC(F)=C2CC12C: Ea = 37 ± 1 kcal/mol  ([1,5] hydrogen shift)
→ C/C=C\C(F)=C1C=C\1C: Ea = 43 ± 1 kcal/mol  (ring opening)
→ C=C1C=C=C(F)CC1C: Ea = 47 ± 1 kcal/mol

Start: CC(C)(N)CCl
→ CCC(C)(N)Cl: Ea = 57 ± 1 kcal/mol
→ CC1(C)CN1.Cl: Ea = 58 ± 1 kcal/mol  (loss of hydrogen chloride)
→ CC(C)([NH3+])[CH-]Cl: Ea = 68 ± 1 kcal/mol  ([1,3] hydrogen shift)
→ C=C(C)CCl.N: Ea = 75 ± 1 kcal/mol  (loss of ammonia)
→ CC(C)=N.CCl: Ea = 83 ± 2 kcal/mol  (loss of chloromethane)
→ C.CC(=N)CCl: Ea = 85 ± 2 kcal/mol  (loss of methane)
→ CC(C)C(N)Cl: Ea = 123 ± 1 kcal/mol

Start: O=C1CCC2=CCN2O1
→ C=CC1=NOC(=O)CC1: Ea = 21 ± 1 kcal/mol  (ring opening)
→ O=C1CCC2=NCC2O1: Ea = 34 ± 1 kcal/mol  ([3,3] sigmatropic shift)
→ O=C1CC[C@]2(O1)[C@H]1CN12: Ea = 38 ± 1 kcal/mol